Computed reactions and their energies (gas phase, electronic energies; reactants and products apart; closed-shell steps only; ±3 kJ/mol)

CSC(C)([CH:2]=[CH2:1])[CH:3]=[CH2:4]>>CS[C@]1(C)[C@@H:2]2[CH2:1][CH2:4][C@H:3]12
formed C1–C4, C2–C3
ΔE = 39 kJ/mol

CS[C:2](C)(C=[CH2:1])[CH:3]=[CH2:4]>>CS/[C:2](C)=C\[CH3:1].[CH:3]#[CH:4]
broken C2–C3, C4–H5; formed C1–H5
ΔE = 148 kJ/mol

CSC(C)(C=[CH2:3])[CH:2]=[CH2:1]>>CSC1(C)C=[CH:3][CH2:1][CH2:2]1
broken C3–H4; formed C1–C3, C2–H4
ΔE = -81 kJ/mol


C[NH:3]C.c1coc([CH:1]2C[O:2]2)c1>>C[N:3](C)[CH:1](C[OH:2])c1ccco1
broken C1–O2, N3–H4; formed C1–N3, O2–H4
ΔE = -138 kJ/mol

C[NH:3]C.c1c[cH:2]o[c:1]1C1CO1>>C[N:3](C)[C@@H:2]1C=C[C@@H:1]([C@@H]2CO2)O1
broken N3–H4; formed C1–H4, C2–N3
ΔE = -24 kJ/mol

C[NH:3]C.c1c(C2CO2)o[cH:2][cH:1]1>>C[N:3](C)[C@H:2]1OC([C@H]2CO2)=C[CH2:1]1
broken N3–H4; formed C1–H4, C2–N3
ΔE = -35 kJ/mol

C[NH:3]C.c1c(C2CO2)o[cH:2][cH:1]1>>C[N:3](C)[C@@H:2]1OC([C@H]2CO2)=C[CH2:1]1
broken N3–H4; formed C1–H4, C2–N3
ΔE = -28 kJ/mol

C[NH:3]C.c1c[cH:2][c:1](C2CO2)o1>>C[N:3](C)[C@H:2]1C=CO[C@@H:1]1[C@@H]1CO1
broken N3–H4; formed C1–H4, C2–N3
ΔE = -11 kJ/mol

C[NH:3]C.c1c[cH:2][c:1](C2CO2)o1>>C[N:3](C)[C@@:1]1([C@@H]2CO2)OC=C[CH2:2]1
broken N3–H4; formed C1–N3, C2–H4
ΔE = -28 kJ/mol


CC(=O)C1=C2[C@@H:1](F)[C@H:2]12>>CC(=O)C1=[CH:2]C/1=[CH:1]\F
broken C1–C2
ΔE = -81 kJ/mol

CC(=O)C1=C2[C@H:1](F)[C@@H:2]12>>CC(=O)C1=[CH:2]C/1=[CH:1]/F
broken C1–C2
ΔE = -82 kJ/mol

CC(C1=[C:2]2[C@@H](F)[C@H:3]12)=[O:1]>>CC1=[O+:1][C-:2]2C1=[CH:3]C2F
broken C2–C3; formed O1–C2
ΔE = 213 kJ/mol

CC(C1=C2[C@@H](F)[C@H:2]12)=[O:1]>>CC(=C1C2=[C:2]1C2F)[OH:1]
broken C2–H3; formed O1–H3
ΔE = 125 kJ/mol